Calculated relative energies of isomers, kcal/mol (gas phase, no zero-point energy; best shapes found; from a machine-learned potential, ±0.7 kcal/mol)

CSC(CS(C)=O)OC(C)=O  0.0
CC(=O)CSC(O)CS(C)=O  9.2
CSC([CH-][S+](C)O)OC(C)=O  23.5
[CH2-][S+](O)CC(OC(C)=O)SC  27.8

---

CN[C@@H]1C=C(C)[C@@H](C)C1  0.0
C=C(C)C(C)C/C=N/C  10.3
C[C@@H]1[C@@H]2[C@H](C[C@@H]1C)N2C  13.8
C=C=CC(CCC)NC  32.0